[1,4] hydrogen shift, calculated barrier (gas phase, no zero-point energy; closed-shell steps only)

barrier in eV
S=C1BNC2=C1CCO2>>[SH+]=C1[BH-]=NC2=C1CCO2  3.67 ± 0.03
C=C=COCCCC=N>>C=C[CH-]/[O+]=C/CCC=N  1.92 ± 0.03
COC(=C=S)OC=O>>CO/C(=C\[S-])OC#[O+]  1.87 ± 0.09
COC[CH+]c1ccccc1>>C=[O+]CCc1ccccc1  1.31 ± 0.02
CSC(C)C(C)(C)S>>C[SH+]C(C)C(C)(C)[S-]  1.94 ± 0.02
C=C=C1CC(Cl)CN1C>>C=C[C-]1CC(Cl)C=[N+]1C  3.03 ± 0.03
C=CN=C=C=C=CS>>C=C[N+]#CC=C=C[S-]  2.14 ± 0.09
COC(=C=S)OC=O>>C=[O+]/C(=C/[S-])OC=O  1.62 ± 0.03
C=NN=C=C(C)C(=O)C#N>>C#[N+]/N=C/C(C)=C(\[O-])C#N  2.47 ± 0.03
CC(C=N)CC(=O)Br>>CC(C=[NH2+])/C=C(\[O-])Br  1.51 ± 0.03
C/C=N/C(C=O)=C(\N)S>>C/C=[NH+]/C(=C/[O-])C(=N)S  1.02 ± 0.03
C/C(N)=C(\C)C(=C=N)OC#N>>C/C([NH-])=C(\C)C(C#[NH+])OC#N  2.22 ± 0.03